Computed reactions, easiest found (electronic energies, gas phase; reactants and products apart; closed-shell steps only; machine-learned potential)

reaction, reaction energy, barrier (kcal/mol)
OC(S)OC(F)(F)F>>O=CS.OC(F)(F)F  1 ± 1  34 ± 1
OC(S)OC(F)(F)F>>OC(F)(F)F.OC=S  2 ± 1  38 ± 1
OC(S)OC(F)(F)F>>FC(F)(F)OC=S.O  12 ± 1  43 ± 1
OC(S)OC(F)(F)F>>O=COC(F)(F)F.S  3 ± 1  46 ± 1
C=C=C/C(F)=C(/CC)CP>>C=C/C=C(/F)C1(CC)CP1  -16 ± 1  30 ± 1
C=C=C/C(F)=C(/CC)CP>>C#CC=C=C(CC)CP.F  27 ± 1  79 ± 1
C=C=C/C(F)=C(/CC)CP>>C=C/C=C(F)/C(=C\C)CP  -13 ± 1  81 ± 1
CC1(N=O)NP1.CC1N=C1N>>C[C@@H]1N[C@@]1(N)N1P[C@@]1(C)N=O  -20 ± 1  33 ± 1
CC1(N=O)NP1.CC1N=C1N>>CC1(N=O)NP1.CCN=C=N  -19 ± 1  42 ± 1
C=NC(N)C(Cl)(Cl)NO>>C=NC(N)/C(Cl)=N\O.Cl  8 ± 1  31 ± 1
C=NC(N)C(Cl)(Cl)NO>>C/N=C/N.ON=C(Cl)Cl  7 ± 1  51 ± 1
C=NC(N)C(Cl)(Cl)NO>>C=NC(N)C(Cl)(Cl)[NH2+][O-]  22 ± 1  55 ± 1
C=NC(N)C(Cl)(Cl)NO>>NC1NCONC1(Cl)Cl  -9 ± 1  60 ± 1
COC(=N)CC1CCC1>>CO.N#CCC1CCC1  12 ± 1  64 ± 1
COC(=N)CC1CCC1>>C=C.C=CCC(=N)OC  22 ± 1  71 ± 2
COC(=N)CC1CCC1>>C=CC(C)CC(=N)OC  -4 ± 1  81 ± 2
COC(=N)CC1CCC1>>CC1CCC1.COC#N  28 ± 1  107 ± 1
CN(C)[SiH]1CC1=C=O>>C[N+](C)=[Si-]CC=C=O  3 ± 1  38 ± 1
CN(C)[SiH]1CC1=C=O>>CN(C)[SiH2]C=C=C=O  12 ± 1  60 ± 1
CN(C)[SiH]1CC1=C=O>>C[N+](C)=[Si-]CC#CO  30 ± 1  64 ± 1
CN(C)[SiH]1CC1=C=O>>CN(C)/[SiH]=C/C=C=O  15 ± 1  67 ± 1
C[C@@H](O)C[C@@](C)(N)C=N>>C[C@@H](O)C[C@@](C)([NH3+])[C-]=N  61 ± 1  64 ± 1
C[C@@H](O)C[C@@](C)(N)C=N>>C=N.CC(=N)CC(C)O  25 ± 1  73 ± 1
C[C@@H](O)C[C@@](C)(N)C=N>>C/C=C/C(C)(N)C=N.O  18 ± 1  73 ± 1
C[C@@H](O)C[C@@](C)(N)C=N>>C=CCC(C)(N)C=N.O  18 ± 1  76 ± 1
C[C@@H](O)C[C@@](C)(N)C=N>>CC(C)(N)C=N.CC=O  17 ± 1  93 ± 1
CC(=N)OCS(C)(=O)=O>>CC1=NS(C)(=O)(O)CO1  40 ± 1  54 ± 1
CC(=N)OCS(C)(=O)=O>>CC(=N)OC=S(C)(=O)O  47 ± 1  69 ± 1
CC(=N)OCS(C)(=O)=O>>C=S1(=O)COC(C)(N)O1  43 ± 1  69 ± 1
CC(=N)OCS(C)(=O)=O>>C=S(=O)(O)COC(C)=N  48 ± 1  70 ± 1
CC(=N)OCS(C)(=O)=O>>C=C(N)OCS(C)(=O)=O  12 ± 1  75 ± 1
CC(=N)OCS(C)(=O)=O>>C=C1NS(C)(=O)(O)CO1  55 ± 1  82 ± 1
C/C=C\C(C=S)=C/C>>C=C/C=C(/C=S)CC  -2 ± 1  39 ± 1
C/C=C\C(C=S)=C/C>>C[C@@H]1CC=C[C@@H]1C=S  -8 ± 1  93 ± 1
N=C(CC1CO1)OCCCO>>N=C(/C=C/CO)OCCCO  -11 ± 1  61 ± 1
N=C(CC1CO1)OCCCO>>CC(=O)CC(=N)OCCCO  -28 ± 1  63 ± 2
N=C(CC1CO1)OCCCO>>N#CCC1CO1.OCCCO  12 ± 1  67 ± 1
N=C(CC1CO1)OCCCO>>N/C(=C\C1CO1)OCCCO  11 ± 1  71 ± 1
N=C(CC1CO1)OCCCO>>C=CCOC(=N)CC1CO1.O  14 ± 1  73 ± 1
N=C(CC1CO1)OCCCO>>N=C=CC1CO1.OCCCO  37 ± 1  85 ± 1
CC(=O)OCOC(=N)CS>>CC(=O)OCO.N#CCS  9 ± 1  68 ± 1
CC(=O)OCOC(=N)CS>>C=C(O)OCOC(=N)CS  29 ± 1  76 ± 1
CC(=O)OCOC(=N)CS>>C=C=O.N=C(CS)OCO  38 ± 1  77 ± 1
CC(=O)OCOC(=N)CS>>CC(=O)OCO.N=C=CS  33 ± 1  78 ± 1
CC(=O)OCOC(=N)CS>>CC(=O)OCOCC(=N)S  11 ± 1  94 ± 1
CC(=O)OCOC(=N)CS>>CC(=O)OCOC#N.CS  28 ± 1  108 ± 1
CSCC(=N)OCNC(C)=O>>C=NC(C)=O.CSCC(N)=O  16 ± 1  27 ± 1
CSCC(=N)OCNC(C)=O>>C=C(N)OCNC(C)=O.C=S  41 ± 1  53 ± 1
CSCC(=N)OCNC(C)=O>>CC(=O)NCO.CSCC#N  14 ± 1  70 ± 1
CSCC(=N)OCNC(C)=O>>CS/C=C(/N)OCNC(C)=O  14 ± 1  72 ± 1
CSCC(=N)OCNC(C)=O>>C=C(O)NCOC(=N)CSC  30 ± 1  75 ± 1
CSCC(=N)OCNC(C)=O>>C.CSCC(=N)OCN=C=O  22 ± 1  93 ± 1